Lowest calculated barriers found (gas phase, no zero-point energy; products apart; closed-shell steps only; ±2 kJ/mol)

reaction, barrier, reaction energy (kJ/mol)
C[C@H]1CCC[C@@]1(C)N >> C=C1CCCC1C.N  307  67
C[C@H]1CCC[C@@]1(C)N >> CCCC(C)C(C)=N  401  35
C[C@H]1CCC[C@@]1(C)N >> CCCCCC(C)=N  405  39